Easiest reactions found, calculated (gas phase, electronic energies; products apart; closed-shell steps only; from a machine-learned potential)

{"reactant": "CC(=O)[C@]1(N)C[C@@H]1N", "reactions_kcal_mol": [{"product": "C/C(O)=C(\\N)CC=N", "reaction_energy": -0.1, "barrier": 27.4, "error": 0.6}, {"product": "CC(=O)C(=N)CCN", "reaction_energy": -10.3, "barrier": 48.3, "error": 2.1}, {"product": "CC(=O)C(C)(N)C=N", "reaction_energy": -10.6, "barrier": 87.4, "error": 0.6}]}


{"reactant": "C=C=C[SiH](C)C", "reactions_kcal_mol": [{"product": "C=CC=[Si](C)C", "reaction_energy": 8.1, "barrier": 56.6, "error": 0.5, "type": "[1,3] hydrogen shift"}, {"product": "CC1=C[Si]1(C)C", "reaction_energy": 2.5, "barrier": 57.0, "error": 0.4}, {"product": "C#CC.C=[SiH]C", "reaction_energy": 55.9, "barrier": 60.8, "error": 0.4}, {"product": "C#CC[SiH](C)C", "reaction_energy": 2.4, "barrier": 83.9, "error": 0.4}, {"product": "C=C=C[Si](=C)C.[H][H]", "reaction_energy": 55.7, "barrier": 90.7, "error": 0.5, "type": "loss of hydrogen"}]}


{"reactant": "CNC(S)OC(C)(C)N", "reactions_kcal_mol": [{"product": "C[NH2+]C([S-])OC(C)(C)N", "reaction_energy": 15.3, "barrier": 33.7, "error": 0.6, "type": "[1,3] hydrogen shift"}, {"product": "CC(C)(N)O.CNC=S", "reaction_energy": -4.1, "barrier": 35.3, "error": 0.6}, {"product": "CC(C)=N.CNC(O)S", "reaction_energy": 11.4, "barrier": 40.4, "error": 0.6}, {"product": "C/N=C/S.CC(C)(N)O", "reaction_energy": 7.6, "barrier": 52.7, "error": 0.6}]}


{"reactant": "CC[C@H](C)[C@@H]1CO[C@H](O)O1", "reactions_kcal_mol": [{"product": "CC[C@H](C)[C@@H](O)COC=O", "reaction_energy": -4.4, "barrier": 40.2, "error": 0.4}, {"product": "CC[C@H](C)[C@H](CO)O[C]O", "reaction_energy": 36.5, "barrier": 58.0, "error": 0.4}, {"product": "CCC(C)C(C)=O.O=CO", "reaction_energy": -6.5, "barrier": 77.9, "error": 0.4, "type": "loss of formic acid"}, {"product": "CCC(C)CCOC(=O)O", "reaction_energy": -21.3, "barrier": 93.0, "error": 0.5}]}